Computed reactions, easiest found (electronic energies, gas phase; machine-learned potential, ±0.02 eV)

product, barrier, reaction energy (eV)

From CC/C(N)=N/C=C/S
CCC(=N)/N=C\CS	1.44	0.23
CC/C(N)=N/C1CS1	1.92	-0.14
CC[C@@]1(N)N=C[C@@H]1S	2.10	0.62
CC/C(N)=N/CC=S	2.45	0.08
C/C=C(\N)N/C=C/S	2.78	0.40
CCC(N)/N=C/C=S	3.17	0.41
NC1(/N=C/CS)CC1	4.05	0.84